Easiest reactions found, calculated (electronic energies, gas phase; reactants and products apart; closed-shell steps only; ±0.6 kcal/mol)

C=C/N=C(/F)Cl.COC(N)PBr
- COC(NCC/N=C(/F)Cl)PBr: barrier 50.4 kcal/mol; ΔE = -14.9 kcal/mol

COC(C)CCCl
- C=CC(C)OC.Cl: barrier 61.2 kcal/mol; ΔE = +20.0 kcal/mol
- C=CCCCl.CO: barrier 68.6 kcal/mol; ΔE = +20.5 kcal/mol
- C/C=C/CCl.CO: barrier 70.2 kcal/mol; ΔE = +18.6 kcal/mol

CCSCC(Cl)OC
- CCS/C=C/OC.Cl: barrier 40.9 kcal/mol; ΔE = +21.1 kcal/mol
- CCS/C=C\OC.Cl: barrier 42.8 kcal/mol; ΔE = +21.4 kcal/mol
- C=C.COC(Cl)CS: barrier 77.5 kcal/mol; ΔE = +25.1 kcal/mol